Isomers by computed energy, kcal/mol (gas phase, electronic energies; best shapes found)

| isomer | energy |
|---|---|
| OCC(=S)CP | 0.0 |
| OCC1(P)CS1 | 1.4 ± 0.4 |
| O/C=C(/P)CS | 2.0 ± 0.4 |
| OCC(=P)CS | 6.2 ± 0.4 |
| [CH2-]/[S+]=C(\P)CO | 36.8 ± 0.4 |

| isomer | energy |
|---|---|
| CCC(=O)OC1=CCCS1 | 0.0 |
| C/C=C\C(=S)OC(=O)CC | 9.9 ± 0.7 |
| C=CCC(=S)OC(=O)CC | 11.7 ± 0.7 |
| C/C=C(/O)OC1=CCCS1 | 24.5 ± 0.7 |

| isomer | energy |
|---|---|
| C/C=N/C([SiH3])Br | 0.0 |
| CC/N=C(\[SiH3])Br | 4.2 ± 0.4 |
| C=CNC([SiH3])Br | 4.7 ± 0.4 |

| isomer | energy |
|---|---|
| CC(=C=N)C1CCC(C)=C1Br | 0.0 |
| CC1=CC[C@@H]2[C@@]1(Br)[C@]2(C)C=N | 0.5 ± 0.8 |
| C[C@@]12CC[C@H]3[C@]1(Br)[C@@]3(C)C2=N | 1.3 ± 0.8 |
| C=C1CC[C@@H]2[C@@]1(Br)[C@]2(C)C=N | 5.6 ± 0.8 |

| isomer | energy |
|---|---|
| CC1(N)CSC1=S | 0.0 |
| CC(=S)C1(N)CS1 | 9.1 ± 0.5 |
| CC(N)(C=S)C=S | 19.1 ± 0.5 |
| CC1(CS)NC1=S | 25.9 ± 0.5 |
| CC1(C(=S)[S-])C[NH2+]1 | 26.7 ± 0.5 |
| C[C@@]12CS[C@]1(S)N2 | 27.6 ± 0.5 |

| isomer | energy |
|---|---|
| C=CC(=C=NC(C)(C)Br)CC | 0.0 |
| CCC#CN1CCCC1(C)Br | 1.2 ± 0.8 |
| C=CN(C#CCC)C(C)(C)Br | 19.7 ± 0.8 |
| CCC1=[C-][N+](C(C)(C)Br)=CC1 | 30.4 ± 0.8 |

| isomer | energy |
|---|---|
| C[C@H]1CNC(=O)CN[C@]1(O)Br | 0.0 |
| NC[C@@H]1CC(=O)CN[C@]1(O)Br | 1.7 ± 0.8 |
| NC[C@@H]1C[C@]2(O)CN[C@@]1(Br)O2 | 18.5 ± 0.8 |
| NC[C@@H]1C=C(O)CN[C@]1(O)Br | 20.1 ± 0.8 |

| isomer | energy |
|---|---|
| CCCC1=C(C)NSN1 | 0.0 |
| C=C(N)/C(CCC)=[NH+]\[S-] | 1.2 ± 0.7 |
| CCC/C(=[NH+]/[S-])C(C)=N | 1.2 ± 0.7 |
| CCCC(=N)C(C)N=S | 15.7 ± 2.1 |
| CCCC(N=S)C(C)=N | 16.1 ± 2.1 |

| isomer | energy |
|---|---|
| C[C@@H](F)C[C@@]1(C)S[C@H]1CS | 0.0 |
| C[C@@H](F)C[C@@](C)(S)CC=S | 4.4 ± 0.7 |
| C[C@@H](F)C[C@@](C)(S)/C=C/S | 5.7 ± 0.7 |

| isomer | energy |
|---|---|
| C[C@H](F)[C@H](C)[C@]1(N)PC1(C)C | 0.0 |
| C=C(C)[C@@](N)(P)[C@@H](C)[C@H](C)F | 7.9 ± 0.8 |
| C[C@H](F)[C@H](C)[C@@]1(P)NC1(C)C | 11.8 ± 0.8 |